[1,3] shift of a group, calculated barrier and reaction energy (electronic energies, gas phase; closed-shell steps only; machine-learned potential)

barrier, reaction energy in kJ/mol
CC(=C=O)C1CO1 → CC1=CCOC1=O: 128 ± 1, -210 ± 1
O=C=C(CBr)C(F)(F)F → C=C(C(=O)Br)C(F)(F)F: 141 ± 3, -32 ± 3
O=C=C(Br)COC(F)(F)F → C=C(Br)C(=O)OC(F)(F)F: 174 ± 3, -77 ± 3
CCC(=O)C(=O)[Si](C)(C)C → CCC(=C=O)O[Si](C)(C)C: 174 ± 9, -26 ± 3
CCC(=C=O)CF → C=C(CC)C(=O)F: 188 ± 2, -90 ± 2
O=C=C(S)CF → C=C(S)C(=O)F: 189 ± 2, -81 ± 2
O=C=C(CO)CCF → C=C(CCF)C(=O)O: 189 ± 2, -118 ± 2
CC1CC(C(Br)=C=S)=N1 → CC1CC(=S)C(Br)=C=N1: 230 ± 3, 34 ± 3
O=C=C(CB(O)O)C1CCC1 → O=C1CCCC=C1CB(O)O: 268 ± 3, -173 ± 3
NC(=O)C(=O)C=O → NC(=O)OC=C=O: 308 ± 9, 28 ± 2